Calculated reactions and barriers (gas phase, electronic energies; products apart; closed-shell steps only; ±0.8 kcal/mol)

reactant: CNOCC(=[NH:1])[CH:2](NO)[CH2:3][NH2:4]
product: CNOC/C([NH2:1])=[CH:2]\NO.[CH2:3]=[NH:4]
bonds: broken C2-C3, N4-H5; formed N1-H5
barrier: 47.5 kcal/mol
reaction energy: 28.3 kcal/mol

reactant: CNOC[C:1](C(CN)[NH:3]O)=[NH:2]
product: CNOC[C@@:1]1([NH2:2])[C@H](CN)[N:3]1O
bonds: broken N3-H4; formed C1-N3, N2-H4
barrier: 50.3 kcal/mol
reaction energy: 13.2 kcal/mol

reactant: N=C(C[O:3][NH:2][CH3:1])C(CN)NO
product: N=C(C[OH:3])C(CN)NO.[CH2:1]=[NH:2]
bonds: broken C1-H4, N2-O3; formed O3-H4
barrier: 60.9 kcal/mol
reaction energy: -19.4 kcal/mol

reactant: CNOCC(=N)[CH:1](CN)[NH:2][OH:3]
product: CNOCC(=N)[C:1](CN)=[NH:2].[OH2:3]
bonds: broken C1-H4, N2-O3; formed O3-H4
barrier: 65.4 kcal/mol
reaction energy: -26.4 kcal/mol

reactant: CNOC[C:1](=N)[CH:2](CN)[NH:3]O
product: CNOC[CH:1]=N.NC/[CH:2]=[N:3]\O
bonds: broken C1-C2, N3-H4; formed C1-H4
barrier: 107.2 kcal/mol
reaction energy: 17.4 kcal/mol